Isomers, calculated energies in kcal/mol (electronic energies, gas phase; best shapes found; from a machine-learned potential, ±0.6 kcal/mol)

C=C1COB(ON)S1 < C=C1COB(NO)S1 < NOB1O[C@@H]2C[C@@H]2S1 < CC(=S)COB1NO1 < C=C=COB(S)ON < C=C1C=[O+][BH-](ON)S1
0.0, 7.8, 9.9, 33.1, 33.4, 43.4

C=C(NC)/C(C)=C\C < C=C(CC)C(=C)NC < C=CC(C)(CC)N=C < CCC1(C)C/C1=N\C < C=C1N(C)C1(C)CC
0.0, 0.1, 4.6, 17.1, 22.4